Calculated reaction energies (gas phase, no zero-point energy; reactants and products apart; closed-shell steps only)

Reactions of CNC(=C=O)C(C)F
- C/C=C(/NC)C(=O)F: ΔE -1.10 ± 0.02 eV  ([1,3] shift of a group)
- C=CC(=C=O)NC.F: ΔE +0.57 ± 0.02 eV  (loss of hydrogen fluoride)
- C=CF.CNC#CO: ΔE +2.52 ± 0.02 eV
- CN/C(=C/F)C(C)=O: ΔE -0.47 ± 0.02 eV  ([1,3] shift of a group)

* * *

Reactions of S=C(Cc1ccco1)OCS
- C=S.O=C(S)Cc1ccco1: ΔE +0.65 ± 0.03 eV
- C=S.OC(=S)Cc1ccco1: ΔE +0.78 ± 0.03 eV
- [S-]C(/C=C1\C=CC=[O+]1)OCS: ΔE +2.27 ± 0.09 eV  ([1,2] hydrogen shift)
- S=COC(S)Cc1ccco1: ΔE +0.05 ± 0.03 eV
- S=C1C[C@H]2C=C[C@@H](O2)[C@H](S)O1: ΔE +3.14 ± 0.03 eV

* * *

Reactions of COCO.N
- COCN.O: ΔE -0.06 ± 0.02 eV
- CN.OCO: ΔE +0.01 ± 0.02 eV

* * *

Reactions of C=CC(=C)OC.CSCO
- C=CC(C)(OC)OCSC: ΔE -0.67 ± 0.03 eV  (addition)
- CO/C(C)=C/CCSCO: ΔE -0.79 ± 0.03 eV  (addition)
- C=C(CCOCSC)OC: ΔE -0.56 ± 0.03 eV  (addition)
- CO/C(C)=C\COCSC: ΔE -0.41 ± 0.03 eV  (addition)
- C=C(OC)C(CCO)SC: ΔE -0.91 ± 0.03 eV